Calculated barriers (gas phase, no zero-point energy; from a machine-learned potential)

Reactant: C=C(C)C(OC)(OC)C(C)C
Product: C=O.COC(=C(C)C)C(C)C
Barrier: 55.0 ± 0.4 kcal/mol

Reactant: C=C(C)C(OC)(OC)C(C)C
Product: C=C(C)C(OC)=C(C)C.CO
Barrier: 70.2 ± 0.4 kcal/mol

Reactant: C=C(C)C(OC)(OC)C(C)C
Product: C=C(C)C(OC)C(C)C.C=O
Barrier: 76.8 ± 0.5 kcal/mol

Reactant: C=C(C)C(OC)(OC)C(C)C
Product: COC1(OC)C(C)CC1(C)C
Barrier: 78.6 ± 2.1 kcal/mol

Reactant: C=C(C)C(OC)(OC)C(C)C
Product: C=CC.COC(OC)=C(C)C
Barrier: 97.5 ± 0.5 kcal/mol